Lowest calculated barriers found (gas phase, electronic energies; reactants and products apart; closed-shell steps only; from a machine-learned potential)

From C/C=C(/C)[O-]

| product | barrier (kcal/mol) | reaction energy (kcal/mol) |
|---|---|---|
| [CH2-]/C(O)=C/C | 49.2 ± 0.2 | 32.3 ± 0.2 |
| C=C([O-])CC | 62.6 ± 0.2 | -0.3 ± 0.2 |
| C/[C-]=C(/C)O | 99.4 ± 0.4 | 41.5 ± 0.2 |
| [CH-]=C(C)OC | 100.1 ± 0.4 | 54.3 ± 0.2 |

From CN1CCC=C1O

| product | barrier (kcal/mol) | reaction energy (kcal/mol) |
|---|---|---|
| C[NH+]1CCC=C1[O-] | 43.0 ± 0.5 | 11.1 ± 0.5 |
| CN1CCCC1=O | 48.9 ± 0.5 | -28.7 ± 0.5 |
| C[N+]1=C(O)CC[CH-]1 | 65.4 ± 0.5 | 33.4 ± 0.5 |
| C=CC/C(O)=N/C | 84.1 ± 0.5 | 2.9 ± 0.5 |

From C=NC(=N)C(=C=S)C(C)C

| product | barrier (kcal/mol) | reaction energy (kcal/mol) |
|---|---|---|
| CC(C)C#CSCN=C=N | 41.0 ± 0.7 | 13.1 ± 0.7 |
| CC(C)=C1C(=S)CN=C1N | 45.4 ± 0.7 | -29.1 ± 0.7 |

From C1SC2=NNC12.CCC(=O)NC

| product | barrier (kcal/mol) | reaction energy (kcal/mol) |
|---|---|---|
| CCC(=O)N(C)C1=NNC1CS | 23.4 ± 0.8 | -46.4 ± 0.8 |

From O=C(O)C/C([O-])=C/[SiH3]

| product | barrier (kcal/mol) | reaction energy (kcal/mol) |
|---|---|---|
| O=C([O-])C/C(O)=C/[SiH3] | 0.5 ± 0.6 | -0.1 ± 0.6 |
| O=C([O-])CC(=O)C[SiH3] | 14.7 ± 0.6 | 3.1 ± 0.6 |
| [O-]/C(O)=C/C(O)=C/[SiH3] | 54.8 ± 0.6 | 17.9 ± 0.6 |

From [O-]/C(=C\C(F)(F)F)Cc1ccc(F)cc1

| product | barrier (kcal/mol) | reaction energy (kcal/mol) |
|---|---|---|
| O/C(=C\C(F)(F)F)[CH-]c1ccc(F)cc1 | 45.9 ± 1.1 | 16.6 ± 1.1 |
| [CH2-]/C(=C/C(F)(F)F)Oc1ccc(F)cc1 | 67.5 ± 1.1 | 36.8 ± 1.1 |
| O/C(=C\C(F)(F)F)Cc1c[c-]c(F)cc1 | 81.0 ± 1.1 | 42.6 ± 1.1 |

From C[C@@H]1[C@H](C#N)CCN1N

| product | barrier (kcal/mol) | reaction energy (kcal/mol) |
|---|---|---|
| C=CN(N)CCC=C=N | 66.8 ± 0.6 | 43.7 ± 0.6 |
| C[C@@H]1[C@H]2CCN1NC2=N | 74.4 ± 0.6 | 1.1 ± 0.6 |

From F[C@@H]1[C@H]2CC(Br)=C(Cl)[C@@H]12

| product | barrier (kcal/mol) | reaction energy (kcal/mol) |
|---|---|---|
| FC1C=C(Cl)C(Br)=CC1 | 54.3 ± 0.6 | -12.6 ± 0.6 |
| F/C=C1\C=C(Cl)C(Br)C1 | 81.2 ± 2.1 | -12.9 ± 0.6 |

From CC1(S)CCC(NO)=NC1

| product | barrier (kcal/mol) | reaction energy (kcal/mol) |
|---|---|---|
| C[C@@]12CC[C@@](NO)(NC1)S2 | 33.5 ± 0.7 | 1.8 ± 0.7 |
| CC1(S)CC/C(=N\O)NC1 | 48.1 ± 0.7 | -5.1 ± 0.7 |
| C=C1CCC(NO)=NC1.S | 70.7 ± 0.7 | 22.8 ± 0.7 |
| C/N=C(\CCC(C)=S)NO | 75.4 ± 0.7 | 18.9 ± 0.7 |
| CC1(C/N=C/NO)CCS1 | 90.1 ± 2.1 | 20.6 ± 0.7 |

From C/C(=C/O)CS.CC(Cl)CCP

| product | barrier (kcal/mol) | reaction energy (kcal/mol) |
|---|---|---|
| C[C@@H](Cl)CCP[C@](C)(CO)CS | 49.0 ± 2.2 | -19.6 ± 0.8 |
| C[C@@H](Cl)C[C@H](P)[C@](C)(CO)CS | 91.0 ± 0.9 | -17.7 ± 0.8 |
| C[C@@](CO)(CS)[C@@](C)(Cl)CCP | 91.0 ± 0.8 | -13.3 ± 0.8 |

From CCOC(C)CCCl

| product | barrier (kcal/mol) | reaction energy (kcal/mol) |
|---|---|---|
| C=CC(C)OCC.Cl | 62.9 ± 0.6 | 19.4 ± 0.6 |
| C=CCCCl.CCO | 69.5 ± 0.6 | 20.1 ± 0.6 |
| C=C.CC(O)CCCl | 69.7 ± 0.6 | 17.8 ± 0.6 |

From CCCC(=C=N)CCl

| product | barrier (kcal/mol) | reaction energy (kcal/mol) |
|---|---|---|
| C=C(C#N)CCC.Cl | 33.2 ± 0.6 | -9.4 ± 0.6 |
| CCCC1(CCl)C=N1 | 64.7 ± 0.6 | 16.4 ± 0.6 |
| C=C(C#N)CCl.CC | 85.5 ± 0.6 | -1.1 ± 0.6 |